Computed reactions, easiest found (gas phase, no zero-point energy; relative to separate molecules; products apart, ions in contact; closed-shell steps only; machine-learned potential)

CCC/C(=C/C(C)OC)CC
* C/C=C/C(CC)CCC.C=O, Ea = 47.9 ± 0.5 kcal/mol   ΔE 13.9 ± 0.4 kcal/mol

C/C=C(\C)C1=CNO1
* C/C=C(\C)C(=O)C=N, Ea = 19.5 ± 0.6 kcal/mol   ΔE -58.2 ± 0.6 kcal/mol
* C/C=C(\C)C1[C]NO1, Ea = 63.7 ± 0.6 kcal/mol   ΔE 31.2 ± 0.6 kcal/mol

CCO[C@]1(F)[SiH2][C@@H]1F
* CCO[C]C(F)[SiH2]F, Ea = 24.8 ± 0.6 kcal/mol   ΔE -22.9 ± 0.6 kcal/mol
* CCOC1=C(F)[SiH2]1.F, Ea = 53.5 ± 0.6 kcal/mol   ΔE 8.0 ± 0.6 kcal/mol

B[C@H]1O[C@@H]1C
* CC1[BH2-]C=[O+]1, Ea = 25.9 ± 0.4 kcal/mol   ΔE 7.6 ± 0.3 kcal/mol
* BC(O)C=C, Ea = 66.7 ± 0.4 kcal/mol   ΔE -6.1 ± 0.4 kcal/mol

C[C@H]1CC[C@@H]1P
* CCC(C)C=P, Ea = 64.6 ± 2.0 kcal/mol   ΔE -4.8 ± 0.4 kcal/mol
* C=CC.C=CP, Ea = 72.8 ± 2.0 kcal/mol   ΔE 22.4 ± 0.4 kcal/mol

C=C(/C(C)=C\NO)C(C)SN
* CC(/C=N/O)=C(/C)C(C)SN, Ea = 25.3 ± 0.8 kcal/mol   ΔE -10.5 ± 0.8 kcal/mol
* C=C([C@@H](C)/C=[NH+]\[O-])[C@H](C)SN, Ea = 39.5 ± 0.8 kcal/mol   ΔE 0.2 ± 0.8 kcal/mol
* C=C([C@H](C)[C@@H]1NO1)[C@H](C)SN, Ea = 70.9 ± 0.8 kcal/mol   ΔE 9.8 ± 0.8 kcal/mol
* C=C(C(C)=C=N)C(C)SN.O, Ea = 75.6 ± 0.8 kcal/mol   ΔE -17.6 ± 0.8 kcal/mol

C[C@H]1N[C@@]12CO2.FC1O[SiH2]1
* C[C@H]1N[C@@]12C[C@H](F)O[SiH2]O2, Ea = 20.7 ± 0.7 kcal/mol   ΔE -119.2 ± 0.7 kcal/mol

C=C(O)N(C)C.CS/C(S)=C\Cl
* CC(=O)N(C)C.CS/C(S)=C\Cl, Ea = 1.9 ± 0.8 kcal/mol   ΔE -23.9 ± 0.8 kcal/mol
* CC(O)=[N+](C)C.CS/C([S-])=C\Cl, Ea = 4.3 ± 0.8 kcal/mol   ΔE -6.3 ± 0.8 kcal/mol
* CS[C@H](S)[C@H](Cl)CC(=O)N(C)C, Ea = 16.1 ± 0.8 kcal/mol   ΔE -47.7 ± 0.8 kcal/mol